Calculated reactions, lowest barriers found (gas phase, electronic energies; ±0.6 kcal/mol)

product, reaction energy, barrier (kcal/mol)

Start: ClC#C/C(Br)=N\C1CN1
ClC1=C=C(Br)N=CCN1	-19.1	27.3  ([1,5] shift of a group)
ClC1=C=C(Br)N=CNC1	-26.9	46.3  ([1,5] shift of a group)